Easiest computed reactions found for CC#CC1CS1, by partner (gas phase, no zero-point energy; relative to separate molecules; ±0.6 kcal/mol)

| partner | products | barrier (kcal/mol) | reaction energy (kcal/mol) |
|---|---|---|---|
| ozone | CC1=C(C2CS2)OOO1 | 6.4 | -64.1 |
| pyrrole | CC1=C([C@@H]2CS2)[C@@H]2C=C[C@H]1N2 | 30.9 | -5.7 |
| pyridine | CC1=C([C@@H]2CS2)[C@@H]2C=C[C@H]1C=N2 | 32.9 | -13.4 |
| phenol | C/C=C(\[C@@H]1CS1)[C@@H]1C=CC=CC1=O | 33.5 | -15.6 |
| hydrogen chloride | C=C/C(=C\C)SCl | 35.6 | -25.6 |
| formic acid | C/C=C(/OC=O)C1CS1 | 36.4 | -24.6 |
| hydrazine | CC#CC(CS)NN | 37.0 | -17.8 |
| aniline | CC1=C([C@@H]2CS2)[C@]2(N)C=C[C@H]1C=C2 | 37.7 | -1.3 |
| ethanol | CC#CC(S)COCC | 46.2 | -12.3 |
| methanol | CO/C(C)=C/C1CS1 | 46.3 | -31.7 |